Loss of hydrogen sulfide, calculated barrier and reaction energy (electronic energies, gas phase; products apart; closed-shell steps only; ±0.6 kcal/mol)

barrier, reaction energy in kcal/mol
C=C[BH-](C(P)S)[S+](S)C/N=C\Br | C=C[BH-](C=P)[S+](S)C/N=C\Br.S | 57.5 | +20.4
CC1=C(N)C(S)(Cl)C1 | C=C1CC(Cl)=C1N.S | 60.9 | +22.6
PC(CCl)/N=C/S | S.[C-]#[N+]C(P)CCl | 64.7 | +23.9
CCCC(C)([SiH3])S | CC/C=C(\C)[SiH3].S | 66.1 | +19.1
C[C@]1(S)[C@H](F)C[C@H]1S | C=C1[C@H](F)C[C@H]1S.S | 72.8 | +26.6
CCC1(C)[C@H](S)[C@H]1S | CCC1(C)C=C1S.S | 89.8 | +41.8